Isomers by computed energy, kcal/mol (electronic energies, gas phase; best shapes found)

CC(=O)C1=C(C)CC1 < C=C1CC/C1=C(\C)O < CC1(O)CC2=C1CC2
0.0, 10.7 ± 0.3, 53.6 ± 0.3

CS/C=C(/C)C(F)Br < CSC(F)/C(C)=C/Br < CSC(F)/C=C(\C)Br < CS[C@]1(C)[C@@H](Br)[C@H]1F
0.0, 1.0 ± 0.6, 2.6 ± 0.6, 13.8 ± 0.6

O/C(CCl)=N/S < O/C=[N+](\[S-])CCl < OS/N=C/CCl < OC(CCl)N=S < [O-]C(CCl)[NH+]=S
0.0, 4.7 ± 2.0, 11.1 ± 2.0, 22.5 ± 2.0, 52.4 ± 2.0

C[C@H]1CN[C@@H](C)P1 < CCN1CC(C)P1 < C/C=N/CC(C)P < CC1=[PH2]C(C)NC1
0.0, 11.7 ± 0.5, 12.7 ± 0.5, 47.8 ± 0.5

CO/C=C/C(CO)=C(\C)N < COC(/C=C/CO)C(C)=N < CO[C@H]1C=C(CO)[C@]1(C)N
0.0, 2.8 ± 0.7, 13.1 ± 0.7

C=C[C@@]12O[C@@H]1C[C@@H](C)[C@@H]2C < C=C=C1[C@H](O)C[C@@H](C)[C@@H]1C < C=C=C(C=O)C(C)C(C)C < CC#C[C@@H](C)[C@H](C)CC=O < C=CCC(O)/C(C=C)=C\C
0.0, 4.0 ± 0.4, 9.0 ± 0.4, 11.7 ± 0.4, 12.2 ± 0.4